Calculated reactions, lowest barriers found (gas phase, no zero-point energy; reactants and products apart; closed-shell steps only; from a machine-learned potential, ±0.7 kcal/mol)

Reactions of CNC#CN(N)C=O

| product | barrier (kcal/mol) | reaction energy (kcal/mol) | kind |
|---|---|---|---|
| C=[NH+]/[C-]=C/N(N)C=O | 49 | +19 | [1,4] hydrogen shift |
| C/N=C\[C]N(N)C=O | 71 | +11 | [1,2] hydrogen shift |
| C=O.CN=C=C=NN | 89 | +34 | loss of formaldehyde |

Reactions of Br.CC#CC[Si](C)(C)Cl

| product | barrier (kcal/mol) | reaction energy (kcal/mol) | kind |
|---|---|---|---|
| C/C=C(/Br)C[Si](C)(C)Cl | 32 | -29 | addition |
| C/C(Br)=C\C[Si](C)(C)Cl | 35 | -29 | addition |

Reactions of CSC[Si](C)(C)Cl.c1c[nH]cn1

| product | barrier (kcal/mol) | reaction energy (kcal/mol) | kind |
|---|---|---|---|
| C.CSC[Si](C)(Cl)n1ccnc1 | 59 | -14 |  |
| CSC[Si@@](C)(Cl)C[C@H]1N=CCN1 | 67 | +6 | addition |
| C[Si](C)(Cl)CSCC1N=CCN1 | 68 | +5 | addition |